Isomers, calculated energies in kcal/mol (gas phase, no zero-point energy; best shapes found; machine-learned potential)

| isomer | energy |
|---|---|
| C=c1[nH]nc2c1=NC(=S)C2 | 0 |
| C=C1N=NC2=C1NC(=S)C2 | 2 ± 1 |
| C=C1N=[NH+]C2=C1N=C([S-])C2 | 14 ± 2 |
| S=C1CC2=NN3CC3C2=N1 | 18 ± 1 |
| C=c1[n-][nH]c(=C)/c1=N/C#[S+] | 26 ± 2 |
| C=C=N/N=C1\C=NC(=S)C1 | 27 ± 1 |